Calculated reactions, lowest barriers found (electronic energies, gas phase; products apart; closed-shell steps only; machine-learned potential)

CC(C)CCBr

| product | barrier (kcal/mol) | reaction energy (kcal/mol) | kind |
|---|---|---|---|
| Br.C=CC(C)C | 57.5 ± 0.5 | 21.5 ± 0.5 | loss of hydrogen bromide |
| CC(C)C(C)Br | 67.0 ± 0.4 | -2.1 ± 0.4 |  |
| Br.CC1(C)CC1 | 68.9 ± 0.5 | 25.8 ± 0.5 | loss of hydrogen bromide |
| C=C(C)C.CBr | 94.5 ± 2.0 | 22.7 ± 0.4 | loss of bromomethane |
| CC(C)/C=C\Br.[H][H] | 113.7 ± 0.4 | 37.3 ± 0.4 | loss of hydrogen |

---

COC(=O)CC(Br)CC#N

| product | barrier (kcal/mol) | reaction energy (kcal/mol) | kind |
|---|---|---|---|
| Br.COC(=O)C/C=C\C#N | 58.8 ± 0.7 | 19.8 ± 0.7 | loss of hydrogen bromide |
| Br.COC(=O)/C=C/CC#N | 59.5 ± 0.7 | 20.0 ± 0.7 | loss of hydrogen bromide |
| CO[C@@]1(O)C[C@@H](Br)C=C=N1 | 67.9 ± 0.7 | 63.3 ± 0.7 |  |
| C=C=N.COC(=O)/C=C/Br | 70.4 ± 0.7 | 51.9 ± 0.7 |  |
| CO/C(O)=C\C(Br)CC#N | 73.8 ± 0.7 | 26.6 ± 0.7 | [1,3] hydrogen shift |
| CO.N#CCC(Br)C=C=O | 81.1 ± 0.7 | 44.4 ± 0.7 | loss of methanol |
| COC1=CC(Br)CC(=N)O1 | 84.1 ± 0.7 | 22.0 ± 0.7 |  |
| COC(=O)CC(Br)C=C=N | 92.6 ± 0.7 | 26.2 ± 0.7 |  |
| COC(=O)[C@@H]1C(=N)C[C@H]1Br | 96.1 ± 0.7 | 21.7 ± 0.7 |  |

---

CC(C)(C)C(Br)CC(F)(F)F

| product | barrier (kcal/mol) | reaction energy (kcal/mol) | kind |
|---|---|---|---|
| Br.CC(C)(C)/C=C/C(F)(F)F | 52.4 ± 0.8 | 19.6 ± 0.8 | loss of hydrogen bromide |
| CC(CC(F)(F)F)C(C)(C)Br | 57.7 ± 0.8 | -2.6 ± 0.8 |  |
| CC(C)(C)C(Br)C=C(F)F.F | 71.3 ± 0.8 | 28.7 ± 0.8 | loss of hydrogen fluoride |
| C=C(F)F.CC(C)(C)C(F)Br | 124.2 ± 0.8 | 39.4 ± 0.8 |  |